Substituent effects on [R]C=CCCl with hydroxyborane (addition), computed (gas phase, electronic energies; relative to separate molecules; lowest routes found; ±0.6 kcal/mol)

R = fluoromethyl: BO.FC/C=C/CCl → OBC(CCl)CCF

barrier, kcal/mol
BO.CC/C=C/CCl → CCCC(BO)CCl: 12.0
BO.C[Si](C)(C)/C=C/CCl → C[Si](C)(C)CC(BO)CCl: 12.8
BO.C=CCCl → CC(BO)CCl: 13.7
BO.FC/C=C/CCl → OBC(CCl)CCF: 14.8
BO.CC(=O)/C=C/CCl → CC(=O)CC(BO)CCl: 16.7
BO.C=C/C=C/CCl → C=CCC(BO)CCl: 20.7